Loss of propene, calculated barrier (gas phase, electronic energies; closed-shell steps only)

barrier in kJ/mol
CC1=NC(OC(C)C)=CC1 → C=CC.CC1=NC(=O)CC1: 185 ± 3
C=C(PN)SCCC → C=CC.CC([S-])=[PH]=[NH2+]: 190 ± 2
C=CC(CCC)CCOC → C/C=C/CCOC.C=CC: 252 ± 2
CC(C)ON(C)[SiH3] → C=CC.CN(O)[SiH3]: 267 ± 2
CPC(C)CON → C=CC.CPON: 280 ± 2
C=CC(O)(O)C(=C)C → C=CC.C=CC(=O)O: 319 ± 1
[BH3-][N+](=C)CC=C → BN=C.C=CC: 329 ± 2
CCC(Br)C(=O)C(C)C → C=CC.CCC(Br)C=O: 340 ± 3
C=CC[C@@]1(O)O[C@@H](C)[C@]1(C)Cl → C=CC.C[C@@H]1OC(=O)[C@@]1(C)Cl: 350 ± 3